[1,2] hydrogen shift, calculated (gas phase, no zero-point energy; closed-shell steps only)

barrier, reaction energy in kJ/mol
- CC(C)/C([SiH3])=N/O → CC(C)/C([SiH3])=[NH+]/[O-]: 234 ± 2, 36 ± 2
- C=CC/C(=N\S)OC → C=CC/C(=[NH+]\[S-])OC: 201 ± 2, 43 ± 2
- C1=NC[C@@H]2C[C@H]2C1 → [C]1C[C@@H]2C[C@H]2CN1: 315 ± 2, 141 ± 2
- C/C=C1\N=CCN1O → C/C=C1\[N-]CC=[N+]1O: 236 ± 2, 155 ± 2
- CC(C)/C=C1/C=CC=[S+]1 → C[C+](C)Cc1cccs1: 94 ± 3, 92 ± 3
- CC1(C)CCC(Cl)N1S → CC1(C)CCC(Cl)[NH+]1[S-]: 202 ± 3, 79 ± 3
- CCCC1=COB(C)C1 → CCCC1[C]OB(C)C1: 283 ± 3, 225 ± 3
- CCC(NO)C(=O)Br → CCC([NH2+][O-])C(=O)Br: 229 ± 2, 100 ± 2
- N/C(Cl)=N\S → N/C(Cl)=[NH+]\[S-]: 183 ± 2, 12 ± 1
- CC1=C(C)/C(=[O+]/CN)C[BH2-]1 → CC1=C(OCN)CBC1C: 22 ± 3, -44 ± 3